Computed reactant, transition state and product (gas phase, electronic energies; from a machine-learned potential, ±0.7 kcal/mol)

O=C1OB(O)CC/C1=N/O → O=NC1CCB(O)OC1=O ([1,3] hydrogen shift)

Reactant (Å):
O 1.90 -0.04 -1.71
C 0.91 0.02 -1.02
O -0.25 -0.47 -1.50
B -1.36 -0.75 -0.69
O -2.42 -1.31 -1.30
C -1.32 -0.41 0.83
C -0.41 0.80 1.05
C 0.90 0.60 0.35
N 1.97 0.94 0.99
O 3.18 0.80 0.39
H -2.27 -1.48 -2.23
H -2.32 -0.24 1.22
H -0.91 -1.27 1.38
H -0.90 1.69 0.64
H -0.21 1.00 2.10
H 3.03 0.49 -0.53

Transition state (Å), 80 kcal/mol above it:
O 1.73 0.76 -1.83
C 0.84 0.27 -1.09
O -0.05 -0.57 -1.52
B -1.09 -0.91 -0.60
O -1.97 -1.82 -1.04
C -1.18 -0.23 0.81
C -0.36 1.06 0.94
C 0.96 0.82 0.26
N 1.92 0.19 1.09
O 2.69 -0.62 0.57
H -1.77 -2.17 -1.91
H -2.23 -0.09 1.08
H -0.79 -0.97 1.52
H -0.89 1.90 0.48
H -0.18 1.31 1.99
H 1.89 1.44 -0.79

Product (Å), at 17 kcal/mol:
O 1.72 0.72 -2.11
C 0.95 0.39 -1.26
O -0.02 -0.53 -1.53
B -0.98 -0.93 -0.61
O -1.82 -1.91 -0.99
C -1.08 -0.26 0.80
C -0.34 1.07 0.84
C 1.02 0.93 0.16
N 1.85 0.06 1.05
O 2.16 -1.00 0.57
H -1.61 -2.24 -1.87
H -2.13 -0.14 1.08
H -0.66 -0.95 1.54
H -0.90 1.84 0.31
H -0.18 1.43 1.85
H 1.55 1.88 0.12

Bond lengths, start to saddle to product (Å; atoms in order): O10-H16 0.98, 2.60, 2.98; C8-H16 2.30, 1.53, 1.09


COC(=O)CCc1cccs1 → C=C(OC)OC1C=CSC1=C ([3,3] sigmatropic shift)

Reactant (Å):
C 1.74 0.10 0.93
C 1.68 -0.27 -0.55
C 0.47 -0.22 1.68
O -0.10 0.52 2.44
O 0.04 -1.46 1.39
C -1.20 -1.81 2.01
C 0.50 0.35 -1.24
C 0.05 1.64 -1.16
C -1.11 1.88 -1.95
C -1.52 0.76 -2.62
S -0.50 -0.58 -2.28
H 2.56 -0.44 1.41
H 1.93 1.17 1.07
H 2.60 0.04 -1.03
H 1.62 -1.36 -0.64
H -1.10 -1.79 3.10
H -1.42 -2.82 1.67
H -1.98 -1.12 1.71
H 0.53 2.40 -0.55
H -1.61 2.83 -2.01
H -2.36 0.65 -3.28

Transition state (Å), 71 kcal/mol above it:
C 1.94 -0.34 1.55
C 2.04 -0.00 -1.16
C 0.60 -0.26 1.35
O -0.03 0.84 1.09
O -0.10 -1.43 1.33
C -1.51 -1.31 1.35
C 0.74 0.31 -1.34
C 0.07 1.39 -0.66
C -1.30 1.49 -1.09
C -1.68 0.45 -1.88
S -0.42 -0.69 -2.20
H 2.40 -1.28 1.81
H 2.51 0.57 1.61
H 2.70 0.72 -0.71
H 2.48 -0.90 -1.57
H -1.84 -0.75 2.23
H -1.89 -2.33 1.41
H -1.89 -0.83 0.45
H 0.64 2.27 -0.39
H -1.97 2.28 -0.79
H -2.66 0.29 -2.30

Product (Å), at 59 kcal/mol:
C 1.66 0.76 2.00
C 1.47 -0.67 -1.51
C 0.65 0.05 1.51
O -0.39 0.59 0.81
O 0.58 -1.29 1.69
C -0.65 -1.93 1.38
C 0.29 -0.05 -1.46
C -0.05 1.08 -0.51
C -1.28 1.73 -1.05
C -1.89 1.03 -2.01
S -1.09 -0.45 -2.49
H 2.45 0.28 2.56
H 1.69 1.83 1.84
H 2.27 -0.37 -0.85
H 1.65 -1.49 -2.20
H -1.47 -1.50 1.95
H -0.51 -2.97 1.65
H -0.88 -1.85 0.32
H 0.80 1.76 -0.41
H -1.66 2.65 -0.63
H -2.82 1.29 -2.49

Bond lengths, start to saddle to product (Å; atoms in order): C1-C2 1.53, 2.73, 3.80; O4-C8 3.77, 1.83, 1.45